Easiest reactions found, calculated (gas phase, no zero-point energy; products apart; closed-shell steps only)

CN1OCC1=O
- C=O.CN=C=O: reaction energy -131 ± 2 kJ/mol, barrier 171 ± 9 kJ/mol  (retro-[2+2] cycloaddition)
- C=NOCC=O: reaction energy 14 ± 2 kJ/mol, barrier 295 ± 2 kJ/mol

---

COOCC(=N)/C(C)=C/N
- C/C(=C\N)C(=N)C=O.CO: reaction energy -210 ± 3 kJ/mol, barrier 172 ± 9 kJ/mol  (loss of methanol)